Loss of hydrogen fluoride, calculated (gas phase, no zero-point energy; products apart; closed-shell steps only; ±0.6 kcal/mol)

(barrier, reaction energy; kcal/mol)
C[C@H]1C[C@@](F)(/C=C\S)NN1 → CC1CC(=C=CS)NN1.F: 44.5, 28.7
CNC1=C=C(F)NCC1 → CNC1=C=C=NCC1.F: 57.9, 34.5
C=C1SC[C@H](SN)[C@H]1F → C=C1C=C(SN)CS1.F: 58.8, 5.1
C=C(C)[C@](F)(CC)[C@@](C)(F)P → C=C(C)C(F)(CC)C(=C)P.F: 59.8, 11.3
C=CC(F)C(C)C → C=CC=C(C)C.F: 62.0, 8.2
C[C@]1(CCl)C[C@H](F)[C@@H](Br)C1 → C[C@]1(CCl)C=C[C@@H](Br)C1.F: 63.9, 12.1
CC=C=NC(F)S → CC#C/N=C\S.F: 64.6, 12.8
CC(F)C(=N)S → CC1N=C1S.F: 72.6, 35.8
C=C(F)C(N)(F)CCC → C#CC(N)(F)CCC.F: 81.0, 28.0
CCC[Si@]1(F)CC[C@@H](C)C1=O → CCC[Si]1=CCC(C)C1=O.F: 87.3, 83.1